Calculated reactions (electronic energies, gas phase; from a machine-learned potential)

Reactions of C=C(Br)C(=O)S
→ C=C(Br)C(O)=S: Ea = 31.7 ± 0.4 kcal/mol
→ CC1(Br)SC1=O: Ea = 51.4 ± 2.0 kcal/mol
→ C=CBr.O=C=S: Ea = 63.9 ± 0.4 kcal/mol

* * *

Reactions of C=C=C(CC(=N)CC)SC
→ C=S.CC#CCC(=N)CC: Ea = 44.5 ± 0.7 kcal/mol
→ C=C=C(C/C(N)=C\C)SC: Ea = 67.6 ± 0.7 kcal/mol
→ C=C(C)C(=S)CC(=N)CC: Ea = 74.2 ± 0.7 kcal/mol
→ C#CC(=C)SC.CCC=N: Ea = 79.4 ± 0.7 kcal/mol

* * *

Reactions of C[SiH](S)CCC(C)(C)O
→ C[SiH]1CCC(C)(C)O1.S: Ea = 31.2 ± 0.6 kcal/mol
→ CC1(C)CC[Si](C)(S)O1.[H][H]: Ea = 37.1 ± 0.6 kcal/mol
→ C.CC1(C)CC[SiH]([S-])[OH+]1: Ea = 46.2 ± 0.7 kcal/mol
→ C.CC(C)(O)CC[SiH]=S: Ea = 55.7 ± 0.6 kcal/mol
→ CCC(C)(C)O.C[SiH]=S: Ea = 56.9 ± 0.6 kcal/mol
→ CC(C)=CC[SiH](C)S.O: Ea = 70.4 ± 0.6 kcal/mol
→ C.CC(=O)CC[SiH](C)S: Ea = 84.6 ± 0.7 kcal/mol

* * *

Reactions of C=C=C(C=C)/C=C/NCC
→ C#C/C(C=C)=C\CNCC: Ea = 50.3 ± 0.7 kcal/mol
→ C=C=C1[C@H]2[C@@H](NCC)C[C@@H]12: Ea = 60.3 ± 2.1 kcal/mol